O=C=NCC1CC1 with 10 partners: lowest computed barriers found (gas phase, no zero-point energy; relative to separate molecules; from a machine-learned potential, ±0.6 kcal/mol)

hydrazine: N[NH2+]/C([O-])=N/CC1CC1, barrier 6.8 kcal/mol, ΔE 5.0 kcal/mol
hydroxyborane: O=CN(BO)CC1CC1, barrier 10.4 kcal/mol, ΔE -48.6 kcal/mol
hydrogen bromide: O=C(Br)NCC1CC1, barrier 16.1 kcal/mol, ΔE -16.3 kcal/mol
hydrogen fluoride: O=C(F)NCC1CC1, barrier 29.2 kcal/mol, ΔE -17.2 kcal/mol
methanethiol: CSC(=O)NCC1CC1, barrier 31.9 kcal/mol, ΔE -21.2 kcal/mol
hydrogen sulfide: O=C(S)NCC1CC1, barrier 34.0 kcal/mol, ΔE -16.6 kcal/mol
phenol: O=C(NCC1CC1)Oc1ccccc1, barrier 34.3 kcal/mol, ΔE -19.3 kcal/mol
pyrrole: O=C1[C@H]2C=C[C@H](N2)N1CC1CC1, barrier 38.6 kcal/mol, ΔE 11.4 kcal/mol
1,3-butadiene: O=C1CC=CCN1CC1CC1, barrier 40.0 kcal/mol, ΔE -32.0 kcal/mol
hydrogen cyanide: C=NC(=O)/N=C/C1CC1, barrier 47.7 kcal/mol, ΔE 3.0 kcal/mol